Computed activation energies (gas phase, no zero-point energy; closed-shell steps only; machine-learned potential)

From C=C([C@H](C)N=O)[C@@](C)(Cl)SC
- C/C(Cl)=C(/C)C(C)N=O.C=S: activation energy 43.7 ± 0.8 kcal/mol
- C=C(/C(C)=N\O)C(C)(Cl)SC: activation energy 47.0 ± 0.8 kcal/mol
- C#CC(C)(Cl)SC.C/C=N\O: activation energy 61.1 ± 0.8 kcal/mol
- C=C(/C(C)=N/O)C(C)(Cl)SC: activation energy 66.1 ± 0.8 kcal/mol
- CS[C@](C)(Cl)[C@@]1(C)C=NOC1: activation energy 73.3 ± 0.8 kcal/mol

From CC1(NO)CCCC1
- CNC1(O)CCCC1: activation energy 80.0 ± 0.6 kcal/mol
- C.ON=C1CCCC1: activation energy 89.2 ± 2.1 kcal/mol
- CCCC/C(C)=N/O: activation energy 94.5 ± 0.6 kcal/mol